Computed reactions, easiest found (gas phase, electronic energies; products apart, ions in contact; closed-shell steps only; from a machine-learned potential)

Reactant: [S-]CC(Cl)Cc1ccccc1
Product: SC/C=C/c1ccccc1.[Cl-]
Barrier: 110 ± 3 kJ/mol
Reaction energy: -22 ± 3 kJ/mol

Reactant: [S-]CC(Cl)Cc1ccccc1
Product: SC/C=C\c1ccccc1.[Cl-]
Barrier: 124 ± 3 kJ/mol
Reaction energy: -6 ± 3 kJ/mol

Reactant: [S-]CC(Cl)Cc1ccccc1
Product: S/C=C/Cc1ccccc1.[Cl-]
Barrier: 194 ± 3 kJ/mol
Reaction energy: -9 ± 3 kJ/mol

Reactant: [S-]CC(Cl)Cc1ccccc1
Product: SC[C-](Cl)Cc1ccccc1
Barrier: 205 ± 3 kJ/mol
Reaction energy: 184 ± 3 kJ/mol

Reactant: [S-]CC(Cl)Cc1ccccc1
Product: C=CCSc1ccccc1.[Cl-]
Barrier: 236 ± 9 kJ/mol
Reaction energy: -5 ± 3 kJ/mol

Reactant: [S-]CC(Cl)Cc1ccccc1
Product: Cl[CH-]CSCc1ccccc1
Barrier: 338 ± 9 kJ/mol
Reaction energy: 212 ± 3 kJ/mol

Reactant: BC(C)(CCO)C(C)=C=O
Product: C/C(BCCO)=C(\C)C=O
Barrier: 65 ± 3 kJ/mol
Reaction energy: -86 ± 3 kJ/mol

Reactant: BC(C)(CCO)C(C)=C=O
Product: CC1=COBC1(C)CCO
Barrier: 274 ± 3 kJ/mol
Reaction energy: -237 ± 3 kJ/mol

Reactant: C#COC(S)=C=C=N
Product: N=C(C#CS)C=C=O
Barrier: 76 ± 2 kJ/mol
Reaction energy: -214 ± 2 kJ/mol

Reactant: C#COC(S)=C=C=N
Product: C=C=O.N=C=C=C=S
Barrier: 88 ± 2 kJ/mol
Reaction energy: -160 ± 2 kJ/mol

Reactant: C#COC(S)=C=C=N
Product: C#COC(=S)C#CN
Barrier: 125 ± 2 kJ/mol
Reaction energy: -42 ± 2 kJ/mol

Reactant: C#COC(S)=C=C=N
Product: C#COC(=S)C=C=N
Barrier: 130 ± 2 kJ/mol
Reaction energy: -105 ± 2 kJ/mol

Reactant: C[C@H]1C(=O)[C@@H](C)N1N
Product: C/C=C(/O)C(C)N=N
Barrier: 149 ± 2 kJ/mol
Reaction energy: 8 ± 2 kJ/mol

Reactant: C[C@H]1C(=O)[C@@H](C)N1N
Product: C/C=N/N.CC=C=O
Barrier: 162 ± 2 kJ/mol
Reaction energy: 60 ± 2 kJ/mol

Reactant: C[C@H]1C(=O)[C@@H](C)N1N
Product: CC1=NC(C)C1=O.N
Barrier: 235 ± 3 kJ/mol
Reaction energy: -46 ± 2 kJ/mol

Reactant: NCc1ccc(O)[nH]1
Product: NCC1C=CC(O)=N1
Barrier: 209 ± 2 kJ/mol
Reaction energy: 11 ± 2 kJ/mol

Reactant: NCc1ccc(O)[nH]1
Product: NCC1=NC(O)C=C1
Barrier: 224 ± 2 kJ/mol
Reaction energy: 60 ± 2 kJ/mol

Reactant: NCc1ccc(O)[nH]1
Product: NCC1=CCC(=O)N1
Barrier: 262 ± 2 kJ/mol
Reaction energy: -38 ± 2 kJ/mol

Reactant: NCc1ccc(O)[nH]1
Product: NCC1=CC=C([O-])[NH2+]1
Barrier: 272 ± 2 kJ/mol
Reaction energy: 111 ± 2 kJ/mol

Reactant: NCc1ccc(O)[nH]1
Product: NC/C(N)=C/C=C=O
Barrier: 275 ± 2 kJ/mol
Reaction energy: 87 ± 2 kJ/mol

Reactant: NCc1ccc(O)[nH]1
Product: NCc1cc[c-]([OH2+])n1
Barrier: 296 ± 2 kJ/mol
Reaction energy: 270 ± 2 kJ/mol

Reactant: NCc1ccc(O)[nH]1
Product: O[C@H]1C=C[C@@]2(CN2)N1
Barrier: 345 ± 2 kJ/mol
Reaction energy: 133 ± 2 kJ/mol

Reactant: O=C(O)c1ccc[nH]1
Product: O=C(O)C1=NCC=C1
Barrier: 227 ± 2 kJ/mol
Reaction energy: 92 ± 2 kJ/mol

Reactant: O=C(O)c1ccc[nH]1
Product: O=C(O)C1C=CC=N1
Barrier: 236 ± 2 kJ/mol
Reaction energy: 105 ± 2 kJ/mol

Reactant: O=C(O)c1ccc[nH]1
Product: O=C([O-])C1=[NH+]C=CC1
Barrier: 250 ± 2 kJ/mol
Reaction energy: 167 ± 2 kJ/mol

Reactant: O=C(O)c1ccc[nH]1
Product: O=C=O.c1cc[nH]c1
Barrier: 277 ± 2 kJ/mol
Reaction energy: 7 ± 2 kJ/mol

Reactant: O=C(O)c1ccc[nH]1
Product: Oc1ccc[nH]1.[C-]#[O+]
Barrier: 457 ± 9 kJ/mol
Reaction energy: 132 ± 2 kJ/mol

Reactant: O[B-](O)=C1C=NC=[S+]1
Product: O=BO.c1cscn1
Barrier: 283 ± 2 kJ/mol
Reaction energy: 133 ± 2 kJ/mol

Reactant: O[B-](O)=C1C=NC=[S+]1
Product: OB1OC12CN=CS2
Barrier: 319 ± 2 kJ/mol
Reaction energy: 220 ± 2 kJ/mol

Reactant: O[B-](O)=C1C=NC=[S+]1
Product: OB(O)C1[C]N=CS1
Barrier: 342 ± 2 kJ/mol
Reaction energy: 298 ± 2 kJ/mol

Reactant: O[B-](O)=C1C=NC=[S+]1
Product: OB(O)C=C=NC=S
Barrier: 404 ± 2 kJ/mol
Reaction energy: 169 ± 2 kJ/mol

Reactant: CC(C)C(Cl)C[S-]
Product: CC(C)C1CS1.[Cl-]
Barrier: 40 ± 2 kJ/mol
Reaction energy: -35 ± 2 kJ/mol

Reactant: CC(C)C(Cl)C[S-]
Product: CC(C)/C=C/S.[Cl-]
Barrier: 184 ± 2 kJ/mol
Reaction energy: -11 ± 2 kJ/mol

Reactant: CC(C)C(Cl)C[S-]
Product: CC(C)[C-](Cl)CS
Barrier: 213 ± 2 kJ/mol
Reaction energy: 192 ± 2 kJ/mol

Reactant: C/C([SiH3])=C(/CCO)C(N)C#N
Product: C/C([SiH3])=C(\C=N)CCO.[C-]#[NH+]
Barrier: 207 ± 3 kJ/mol
Reaction energy: 151 ± 3 kJ/mol

Reactant: C/C([SiH3])=C(/CCO)C(N)C#N
Product: C=C([SiH3])/C(=C\C#N)CCO.N
Barrier: 227 ± 3 kJ/mol
Reaction energy: 39 ± 3 kJ/mol

Reactant: C/C([SiH3])=C(/CCO)C(N)C#N
Product: CC(=[SiH2])[C@]1(CCO)C(=N)[C@@H]1N
Barrier: 312 ± 3 kJ/mol
Reaction energy: 224 ± 3 kJ/mol

Reactant: C/C([SiH3])=C(/CCO)C(N)C#N
Product: C/C([SiH3])=C(/C)C(N)C#N.C=O
Barrier: 375 ± 3 kJ/mol
Reaction energy: 78 ± 3 kJ/mol

Reactant: C=C1COC(=O)N1
Product: C=C1COC(O)=N1
Barrier: 237 ± 2 kJ/mol
Reaction energy: 63 ± 2 kJ/mol

Reactant: C=C1COC(=O)N1
Product: N=C1CC1.O=C=O
Barrier: 263 ± 2 kJ/mol
Reaction energy: 113 ± 2 kJ/mol

Reactant: C=C1COC(=O)N1
Product: CC1=NC(=O)OC1
Barrier: 313 ± 2 kJ/mol
Reaction energy: -3 ± 2 kJ/mol

Reactant: C=C1COC(=O)N1
Product: C=C(CO)N=C=O
Barrier: 359 ± 2 kJ/mol
Reaction energy: 70 ± 2 kJ/mol

Reactant: C=C1COC(=O)N1
Product: N=C1COC(=O)C1
Barrier: 382 ± 2 kJ/mol
Reaction energy: 26 ± 2 kJ/mol

Reactant: C=C1COC(=O)N1
Product: C=C(C=O)NC=O
Barrier: 410 ± 2 kJ/mol
Reaction energy: 45 ± 2 kJ/mol

Reactant: CNC1(O)CS1
Product: C/[NH+]=C(\O)C[S-]
Barrier: 40 ± 2 kJ/mol
Reaction energy: 13 ± 2 kJ/mol

Reactant: CNC1(O)CS1
Product: CNC(=O)CS
Barrier: 161 ± 2 kJ/mol
Reaction energy: -107 ± 2 kJ/mol

Reactant: CNC1(O)CS1
Product: CNC(=O)SC
Barrier: 194 ± 2 kJ/mol
Reaction energy: -117 ± 2 kJ/mol

Reactant: CNC1(O)CS1
Product: C/N=C1\CS1.O
Barrier: 278 ± 2 kJ/mol
Reaction energy: 79 ± 2 kJ/mol

Reactant: C=C1CC(=O)OC1CN
Product: C=C1CC(=O)NCC1O
Barrier: 210 ± 3 kJ/mol
Reaction energy: -15 ± 3 kJ/mol

Reactant: C=C1CC(=O)OC1CN
Product: C=C(/C=C/N)CC(=O)O
Barrier: 285 ± 3 kJ/mol
Reaction energy: 5 ± 3 kJ/mol

Reactant: C=C1CC(=O)OC1CN
Product: NC/C=C1/COC(=O)C1
Barrier: 285 ± 3 kJ/mol
Reaction energy: 16 ± 3 kJ/mol

Reactant: C=C1CC(=O)OC1CN
Product: C=C(/C=C\N)CC(=O)O
Barrier: 301 ± 3 kJ/mol
Reaction energy: 0 ± 3 kJ/mol

Reactant: C=C1CC(=O)OC1CN
Product: O=C1C[C@H]2CNC[C@@H]2O1
Barrier: 309 ± 3 kJ/mol
Reaction energy: 17 ± 3 kJ/mol

Reactant: C=C1CC(=O)OC1CN
Product: C=C(C)C1CNC(=O)O1
Barrier: 318 ± 3 kJ/mol
Reaction energy: -32 ± 3 kJ/mol

Reactant: C=C1CC(=O)OC1CN
Product: C=C1C=C(O)OC1CN
Barrier: 319 ± 3 kJ/mol
Reaction energy: 74 ± 3 kJ/mol

Reactant: C=C1CC(=O)OC1CN
Product: C=C(C=C=O)C(O)CN
Barrier: 330 ± 3 kJ/mol
Reaction energy: 109 ± 3 kJ/mol

Reactant: C=C1CC(=O)OC1CN
Product: C=C(CC=O)C(=O)CN
Barrier: 345 ± 3 kJ/mol
Reaction energy: 71 ± 3 kJ/mol